Calculated relative energies of isomers, kcal/mol (gas phase, no zero-point energy; best shapes found; from a machine-learned potential, ±0.6 kcal/mol)

CCC(C)NOC(N)=O  0.0
C[C@H](C(N)=O)[C@@H](C)NO  4.5
C[C@H](C(=N)O)[C@@H](C)NO  17.7
C[C@H](C(N)=O)[C@@H](C)[NH2+][O-]  19.6